[4+2] cycloaddition: 25 computed examples (gas phase, no zero-point energy; relative to separate molecules; machine-learned potential)

(reaction energy; kcal/mol)
C=C1PCC1=S.N#CSC1=CC1 | N#CS[C@@]12C[C@@H]1CC1=C(CP1)S2 | -67.6 ± 0.8
FC(=S)C(=S)S.N=NP1[C@@H]2O[C@@H]21 | Fc1sn(P2[C@@H]3O[C@@H]32)[nH]sc1S | -11.6 ± 0.9
C=P.Cc1ccc(-c2ccccc2)cc1 | CC1=C[C@@H]2PC[C@H]1C=C2c1ccccc1 | -9.4 ± 1.1
C=P.CC(C)c1ccccc1 | CC(C)C1=C[C@@H]2C=C[C@H]1PC2 | -8.3 ± 0.8
C=P.COc1ccccc1 | CO[C@]12C=C[C@H](C=C1)PC2 | -4.5 ± 0.7
C=P.FC(F)(F)Oc1ccccc1 | FC(F)(F)OC1=C[C@@H]2C=C[C@H]1PC2 | -7.3 ± 0.9
C=P.OB(O)c1ccccc1 | OB(O)[C@]12C=C[C@H](C=C1)PC2 | -2.2 ± 0.8
C1=CCC=C1.O=Cc1ccccc1 | O=CC1=C[C@@H]2[C@H](C=C1)[C@@H]1C=C[C@H]2C1 | 3.6 ± 0.5
C=CC=C.FC(F)(F)Oc1ccccc1 | C=C[C@@H]1C[C@]2(OC(F)(F)F)C=C[C@H]1C=C2 | 4.3 ± 1.1
C=CC(=C)C.Sc1ccccc1 | CC1=CC[C@@H]2C=CC=C(S)[C@@H]2C1 | -11.3 ± 0.8
C=COC.c1ccc(-c2cccs2)cc1 | CO[C@@H]1C[C@H]2C=C[C@]1(c1cccs1)C=C2 | 8.3 ± 1.1
C#[N+][O-].OB(O)c1ccccc1 | [O-][N+]1=C[C@@H]2C=C[C@H]1C(B(O)O)=C2 | 6.3 ± 0.9
C#[N+][O-].C[Si](C)(C)c1ccccc1 | C[Si](C)(C)[C@]12C=C[C@H](C=C1)C=[N+]2[O-] | 10.1 ± 0.9
C=COC.Fc1ccccc1 | CO[C@@H]1C[C@H]2C=C[C@]1(F)C=C2 | 4.2 ± 0.8
C=C/C=C/OC.FCc1ccccc1 | CO[C@@H]1C=CC[C@H]2C=C(CF)C=C[C@H]21 | -4.9 ± 1.0
O=Cc1ccccc1.c1ccoc1 | O=CC1=C[C@@H]2C=C[C@H]1[C@H]1C=CO[C@@H]21 | 13.1 ± 0.5
Brc1ccccc1.c1c[nH]cn1 | BrC1=C[C@@H]2C=C[C@H]1[C@@H]1NC=N[C@H]21 | 17.3 ± 0.8
C#N.CCc1ccccc1 | CCC1=C[C@@H]2C=C[C@H]1C=N2 | 22.5 ± 0.7
Nc1ccccc1.c1ccoc1 | N[C@@]12C=CC=C[C@@H]1[C@H]1C=C[C@@H]2O1 | 25.6 ± 0.8
O=C(O)c1ccccc1.c1cc[nH]c1 | O=C(O)C1=C[C@@H]2C=C[C@H]1[C@H]1C=CN[C@@H]21 | 22.6 ± 1.0
C#N.CC(=O)Nc1ccccc1 | CC(=O)N[C@]12C=C[C@H](C=C1)N=C2 | 25.9 ± 0.9
C=COC.O=Cc1ccccc1 | CO[C@@H]1COC=C2C=CC=C[C@@H]21 | 8.5 ± 0.5
C#N.CSc1ccccc1 | CS[C@]12C=C[C@H](C=C1)N=C2 | 25.7 ± 0.8
Cc1ccccc1.c1cc[nH]c1 | CC1=C[C@@H]2C=C[C@H]1[C@H]1C=CN[C@@H]21 | 23.2 ± 0.8
CN=[N+]=[N-].c1ccccc1 | C/N=[N+]1\[N-][C@H]2C=C[C@@H]1C=C2 | 34.3 ± 0.8